Calculated barriers (gas phase, no zero-point energy; relative to separate molecules; from a machine-learned potential)

product, barrier (eV)

CC1(C)OCCC(O)(Cl)C1=O
CC1(C)OCCC(=O)C1=O.Cl	1.73 ± 0.03  (loss of hydrogen chloride)
CC(C)([C]O)OCCC(=O)Cl	2.96 ± 0.03
CC1(C)[OH+]CC=C(O)C1=O.[Cl-]	3.14 ± 0.03  (loss of chloride)
C=CC(O)(Cl)C(=O)C(C)(C)O	3.39 ± 0.03
CC1(C)OCCC1(Cl)C(=O)O	3.59 ± 0.09
CCOC(C)(C)C(=O)C(=O)Cl	4.23 ± 0.03

---

NCOC1=C=CC=CN1
C=N.O=c1cccc[nH]1	0.54 ± 0.03
N=C/C=C\C#COCN	1.89 ± 0.03  (ring opening)

---

C/C(=C/S)ON.NSOC(=O)O
C/C(=C/SC(O)(O)OSN)ON	1.26 ± 0.04  (addition)
CC(C=S)(ON)C(O)(O)OSN	1.59 ± 0.04  (addition)
C/C(=C/S)ONC(=O)O.NSO	1.86 ± 0.04

---

C=CC1(S)NN(C)C1=C
C=C[C@]12NN(C)[C@@]1(C)S2	1.47 ± 0.03
C=CC(=[SH+])C(=C)N(C)[NH-]	1.71 ± 0.09  (ring opening)
C=CC1=NN(C)C1=C.S	1.95 ± 0.09  (loss of hydrogen sulfide)
C#CN(C)N/C(S)=C/C	3.06 ± 0.03